Lowest calculated barriers found (electronic energies, gas phase; reactants and products apart; machine-learned potential)

Start: CN(CCl)B1OCSCC1=O
→ C=[N+](C)[B-]1(Cl)OCSCC1=O: ΔE -0.22 ± 0.03 eV, barrier 0.88 ± 0.03 eV  ([1,3] shift of a group)
→ C=C(O)B(OC=S)N(C)CCl: ΔE 0.61 ± 0.03 eV, barrier 2.74 ± 0.03 eV
→ CN(CCl)B1OC[S+]2[CH-]C12O: ΔE 2.30 ± 0.03 eV, barrier 2.87 ± 0.03 eV
→ CN(BC(=O)CSC=O)CCl: ΔE 1.55 ± 0.03 eV, barrier 2.99 ± 0.03 eV
→ C=NB1OCSCC1=O.CCl: ΔE 1.34 ± 0.03 eV, barrier 4.12 ± 0.03 eV  (loss of chloromethane)

---

Start: CO[C@@]1(C)S[C@@H]1C
→ C=C(OC)C(C)S: ΔE 0.11 ± 0.02 eV, barrier 2.05 ± 0.02 eV
→ C=CC(C)(S)OC: ΔE 0.30 ± 0.02 eV, barrier 2.73 ± 0.02 eV
→ CSC(C)C(C)=O: ΔE -0.83 ± 0.02 eV, barrier 2.96 ± 0.09 eV

---

Start: CC(=C=O)c1ccc(C#N)cc1.[CH2-][S+](C)C
→ C/C(=C(\[O-])C[S+](C)C)c1ccc(C#N)cc1: ΔE -1.38 ± 0.05 eV, barrier 0.03 ± 0.05 eV  (addition)